Computed reactant, transition state and product (electronic energies, gas phase; machine-learned potential, ±0.5 kcal/mol)

O/C([S-])=N/CCCl → [O-]/C(S)=N/CCCl ([1,3] hydrogen shift)

12
reactant, positions in Å
C -1.0 -0.0 -0.3
N -0.2 1.1 0.1
C 0.6 1.0 1.1
S 0.9 -0.4 2.1
C -0.2 -1.1 -1.1
Cl 0.1 -0.5 -2.8
H -1.3 -0.6 0.6
H -1.9 0.3 -0.9
H -0.8 -2.0 -1.2
H 0.7 -1.2 -0.7
O 1.3 2.1 1.4
H 1.8 1.8 2.1

12
transition state, 28 kcal/mol above the reactant
C -0.9 -0.0 -0.3
N -0.2 1.2 -0.0
C 0.5 1.2 1.0
S 0.8 -0.2 2.2
C -0.2 -1.0 -1.2
Cl -0.0 -0.4 -2.9
H -1.2 -0.6 0.6
H -1.9 0.2 -0.8
H -0.7 -2.0 -1.3
H 0.8 -1.1 -0.8
O 1.3 2.1 1.4
H 1.5 1.1 2.4

12
product, +9 kcal/mol relative to the reactant
C -0.9 -0.0 -0.3
N -0.3 1.3 -0.1
C 0.5 1.4 0.8
S 0.7 -0.2 2.1
C -0.1 -1.0 -1.2
Cl -0.0 -0.5 -2.9
H -1.1 -0.5 0.6
H -1.9 0.1 -0.8
H -0.6 -2.0 -1.1
H 0.9 -1.0 -0.8
O 1.2 2.4 1.2
H 1.6 0.5 2.8

Bond lengths, start to saddle to product (Å; atoms in order): O11–H12 0.96, 1.39, 2.46; S4–H12 2.39, 1.55, 1.33